Isomers, calculated energies in kJ/mol (electronic energies, gas phase; best shapes found; machine-learned potential, ±2 kJ/mol)

NC12OC=C(F)P1S2 < N=C1OC=C(F)PS1 < N=CO/C=C(/F)P=S < N=CS/P=C(/F)C=O < N#CO/C=C(/F)PS
0, 21, 43, 48, 100

CO/C(C)=C(/C)N < C=C(OC)C(C)N < [CH2-]/C([NH3+])=C(\C)OC
0, 5, 265

CB(C)[C@]1(Cl)NCS[C@@H]1C < C=[NH+][B-](C)(C)[C@]1(Cl)S[C@@H]1C < CCSC/N=C(\Cl)B(C)C < C=N[C@@](Cl)(B(C)C)[C@@H](C)S
0, 32, 47, 49

C/C=N/OBN < C/C(BN)=N/O < CC(BN)N=O
0, 102, 172